Calculated barriers (gas phase, no zero-point energy; closed-shell steps only)

reactant: C=C1NSCC1(N)F
product: C=C1NSC=C1N.F
barrier: 1.76 ± 0.03 eV

reactant: C=C1NSCC1(N)F
product: C=C1NSCC1=N.F
barrier: 1.76 ± 0.02 eV

reactant: C=C1NSCC1(N)F
product: N=C1CSCC1(N)F
barrier: 1.98 ± 0.09 eV

reactant: C=C1NSCC1(N)F
product: NC1=C(CF)NSC1
barrier: 2.25 ± 0.02 eV

reactant: C=C1NSCC1(N)F
product: C[C@]12NSC[C@@]1(F)N2
barrier: 2.33 ± 0.02 eV

reactant: C=C1NSCC1(N)F
product: CC(=N)C(N)(F)C=S
barrier: 2.48 ± 0.09 eV

reactant: C=C1NSCC1(N)F
product: CC1=NSCC1(N)F
barrier: 2.57 ± 0.02 eV

reactant: COC1=NC(SC)C=C1N
product: COC1=C(N)C(SC)C=N1
barrier: 1.65 ± 0.03 eV

reactant: COC1=NC(SC)C=C1N
product: COC1=C(N)CC(SC)=N1
barrier: 1.68 ± 0.03 eV

reactant: COC1=NC(SC)C=C1N
product: COc1[nH]c(SC)cc1N
barrier: 2.08 ± 0.03 eV

reactant: COC1=NC(SC)C=C1N
product: C=S.COC1N=CC=C1N
barrier: 2.25 ± 0.03 eV

reactant: COC1=NC(SC)C=C1N
product: C=S.COC1=NC=CC1N
barrier: 2.32 ± 0.03 eV

reactant: NB[C@H]1CC[C@@H](O)C1
product: NBOC1CCCC1
barrier: 2.91 ± 0.02 eV

reactant: NB[C@H]1CC[C@@H](O)C1
product: B=N.OC1CCCC1
barrier: 3.52 ± 0.02 eV

reactant: NB[C@H]1CC[C@@H](O)C1
product: CCC(BN)CC=O
barrier: 3.60 ± 0.02 eV

reactant: NB[C@H]1CC[C@@H](O)C1
product: CC(BN)CCC=O
barrier: 3.62 ± 0.02 eV

reactant: C[C@]12C[C@@]1(O)CC[C@@H]2C#N
product: CC1(C)C(=O)CCC1C#N
barrier: 2.95 ± 0.03 eV

reactant: C[C@]12C[C@@]1(O)CC[C@@H]2C#N
product: C=C1C[C-]([OH2+])CCC1C#N
barrier: 3.52 ± 0.03 eV

reactant: C[C@]12C[C@@]1(O)CC[C@@H]2C#N
product: CC[C@H](C#N)[C@@]1(C)CC1=O
barrier: 4.12 ± 0.03 eV